Calculated reaction path (gas phase, no zero-point energy; from a machine-learned potential, ±3 kJ/mol)

C=C/C=C/C(=[NH2+])OC(C)=O → C=CC1C=C(N)OC(C)=[O+]1 (ring closure (ring of 6))

20
reactant, positions in Å
C 1.03 -0.77 -0.56
C -0.21 -1.25 -0.29
C -0.50 -2.65 -0.17
C -1.75 -3.07 0.10
C 1.29 0.63 -0.70
N 2.42 1.07 -1.17
O 0.39 1.57 -0.43
H 1.86 -1.44 -0.73
H -1.04 -0.56 -0.16
H 0.31 -3.35 -0.29
H -1.97 -4.12 0.20
H -2.56 -2.37 0.23
H 3.13 0.43 -1.50
H 2.58 2.06 -1.26
C -1.18 2.72 0.94
C -0.11 1.70 0.93
O 0.36 1.06 1.80
H -1.91 2.52 0.16
H -1.65 2.73 1.92
H -0.74 3.70 0.73

20
transition state, 97 kJ/mol above the reactant
C 0.79 -0.74 -0.91
C -0.35 -1.08 -0.11
C -0.30 -2.27 0.73
C -1.41 -2.95 1.03
C 0.92 0.54 -1.33
N 1.80 1.07 -2.19
O 0.10 1.53 -0.80
H 1.57 -1.46 -1.10
H -1.34 -0.87 -0.52
H 0.67 -2.60 1.07
H -1.38 -3.85 1.62
H -2.38 -2.62 0.68
H 2.41 0.48 -2.71
H 1.94 2.07 -2.22
C -0.59 2.68 1.15
C -0.32 1.39 0.46
O -0.49 0.30 1.01
H -1.09 3.35 0.46
H -1.18 2.51 2.04
H 0.37 3.13 1.42

20
product, 84 kJ/mol relative to the reactant
C 0.39 -0.67 -1.19
C -0.63 -0.93 -0.14
C -0.20 -1.88 0.92
C -0.93 -2.95 1.24
C 0.97 0.51 -1.33
N 1.83 0.99 -2.28
O 0.63 1.58 -0.46
H 0.66 -1.49 -1.83
H -1.59 -1.23 -0.55
H 0.76 -1.68 1.39
H -0.58 -3.65 1.99
H -1.87 -3.15 0.76
H 2.19 0.30 -2.92
H 2.51 1.66 -1.96
C -0.70 2.63 1.17
C -0.33 1.44 0.38
O -0.98 0.37 0.55
H -1.22 3.32 0.51
H -1.36 2.34 1.98
H 0.19 3.11 1.54

Bond lengths, start to saddle to product (Å; atoms in order): C2-O17 3.16, 1.78, 1.51


CC(=O)NO.[Br-] → C/C([O-])=N\Br.O

11
reactant, positions in Å
C 0.64 1.25 -0.16
C 0.59 -0.23 -0.40
O 1.40 -0.85 -1.12
N -0.37 -0.88 0.24
O -0.45 -2.25 -0.02
H 0.61 1.75 -1.12
H -0.19 1.58 0.47
H 1.59 1.49 0.32
H -1.17 -0.47 0.75
H 0.31 -2.33 -0.64
Br -2.63 0.88 1.76

11
transition state, 252 kJ/mol above the reactant
C 0.75 1.37 0.11
C 0.21 0.02 -0.31
O 0.65 -0.49 -1.34
N -0.68 -0.58 0.58
O -0.11 -2.68 0.14
H 0.38 2.13 -0.57
H 0.45 1.63 1.12
H 1.83 1.33 0.03
H -1.16 -1.40 0.19
H 0.31 -2.36 -0.67
Br -2.30 0.99 0.81

11
product, 54 kJ/mol relative to the reactant
C 0.79 1.58 0.07
C 0.26 0.16 -0.07
O 1.00 -0.68 -0.65
N -0.93 -0.23 0.38
O -0.56 -3.02 -0.48
H 0.14 2.29 -0.44
H 0.83 1.88 1.12
H 1.78 1.61 -0.37
H -1.17 -2.40 -0.04
H 0.15 -2.38 -0.67
Br -1.95 1.16 1.23

Changing bonds at start, saddle and product (Å; atoms numbered as listed): N4-O5 1.39, 2.22, 2.94; N4-H9 1.03, 1.03, 2.23; N4-Br11 3.25, 2.27, 1.93; O5-H9 2.07, 1.66, 0.96


CS/C(C)=C\S → C.CC(=S)C=S (loss of methane)

14
reactant, positions in Å
C 0.20 0.26 -2.02
S -1.12 0.57 -0.82
C -0.27 0.07 0.65
C 0.29 1.16 1.51
C -0.16 -1.23 0.99
S -0.77 -2.62 0.15
H -0.19 0.54 -3.00
H 0.48 -0.79 -2.02
H 1.07 0.88 -1.79
H 0.98 1.78 0.94
H -0.50 1.82 1.87
H 0.82 0.75 2.37
H 0.39 -1.49 1.89
H -1.48 -1.92 -0.74

14
transition state, 246 kJ/mol above the reactant
C 0.03 -0.59 -2.16
S -1.33 0.63 -0.55
C -0.44 0.34 0.85
C 0.24 1.48 1.57
C -0.14 -0.97 1.19
S -0.55 -2.27 0.21
H -0.34 0.26 -2.72
H -0.09 -1.50 -2.75
H 1.06 -0.44 -1.84
H 1.05 1.88 0.97
H -0.46 2.29 1.77
H 0.65 1.14 2.52
H 0.56 -1.14 2.00
H -0.49 -1.32 -1.08

14
product, 77 kJ/mol relative to the reactant
C 0.34 -0.62 -2.68
S -1.95 0.66 0.16
C -0.68 0.34 1.13
C 0.12 1.41 1.81
C -0.23 -1.04 1.43
S -0.67 -2.39 0.67
H 0.04 0.27 -3.22
H 0.44 -1.44 -3.38
H 1.28 -0.44 -2.18
H 1.16 1.34 1.52
H -0.26 2.40 1.57
H 0.08 1.26 2.89
H 0.50 -1.10 2.24
H -0.42 -0.87 -1.95

Bond lengths, start to saddle to product (Å; atoms in order): C1-S2 1.81, 2.44, 3.86; S6-H14 1.34, 1.61, 3.03; C1-H14 3.04, 1.40, 1.09